[R]CC(=O)OC(C)=O ([1,3] hydrogen shift): calculated barriers against R (gas phase, no zero-point energy; closed-shell steps only; lowest routes found)

R = amino: CC(=O)OC(=O)CN → CC(=O)O/C(O)=C\N

| R | barrier (kJ/mol) | reaction energy (kJ/mol) |
|---|---|---|
| propargyl | 313 ± 2 | +73 ± 2 |
| ethyl | 313 ± 2 | +77 ± 2 |
| vinyl | 298 ± 2 | +47 ± 2 |
| phenyl | 303 ± 2 | +63 ± 2 |
| bromo | 305 ± 2 | +71 ± 2 |
| methoxy | 306 ± 2 | +74 ± 2 |
| chloro | 302 ± 2 | +74 ± 2 |
| trifluoromethoxy | 312 ± 4 | +74 ± 4 |
| trifluoromethyl | 294 ± 3 | +70 ± 3 |
| 4-fluorophenyl | 301 ± 4 | +62 ± 4 |
| amino | 313 ± 2 | +62 ± 2 |
| 2-hydroxyethyl | 325 ± 2 | +70 ± 2 |
| propynyl | 293 ± 2 | +55 ± 2 |
| ethynyl | 289 ± 2 | +52 ± 2 |
| acetoxy | 317 ± 2 | +79 ± 2 |